[R]C=COC ([1,3] shift of a group): calculated barriers against R (gas phase, no zero-point energy; closed-shell steps only; lowest routes found)

R = fluoro: CO/C=C/F → CC(F)C=O

R,barrier / kJ/mol,reaction energy / kJ/mol
ethyl,282 ± 8,-78 ± 1
propynyl,303 ± 8,-64 ± 1
fluoro,308 ± 8,-101 ± 1
cyano,309 ± 2,-56 ± 2
dimethylphosphino,311 ± 2,-69 ± 2
trimethylsilyl,314 ± 2,-70 ± 2
silyl,315 ± 1,-64 ± 1
methyl,316 ± 8,-80 ± 1
methoxymethyl,316 ± 1,-78 ± 1
H,318 ± 1,-79 ± 1
trifluoromethyl,318 ± 2,-73 ± 2
difluoromethyl,318 ± 2,-76 ± 2
fluoromethyl,320 ± 2,-75 ± 2